Calculated relative energies of isomers, kJ/mol (gas phase, electronic energies; best shapes found; from a machine-learned potential)

| isomer | energy |
|---|---|
| [C-]#[N+]/C(C)=C\C | 0 |
| C[C]N=C=CC | 197 ± 2 |
| C[C@H]1C2=N[C@]21C | 216 ± 2 |

| isomer | energy |
|---|---|
| CC#CC(=O)C(C)C(=S)SC | 0 |
| CC#C/C(O)=C\C=C(/S)SC | 56 ± 3 |
| CC#C[C@]1(O)C[C@@H]1C(=S)SC | 76 ± 3 |

| isomer | energy |
|---|---|
| CC/C=C1/C[C@H]2CCC[C@@H]1C2 | 0 |
| C/C=C\[C@@H]1C[C@H]2CCC[C@@H]1C2 | 11 ± 2 |
| C1C[C@H]2C[C@@H](C1)[C@H](C1CC1)C2 | 38 ± 2 |

| isomer | energy |
|---|---|
| FC(Cl)C(=S)Cl | 0 |
| F[C@]1(Cl)S[C@H]1Cl | 25 ± 2 |
| F/C(Cl)=C(/S)Cl | 30 ± 2 |

| isomer | energy |
|---|---|
| C=C(C)[C@](C)(CC)[C@@H]1CNO1 | 0 |
| C=C(C)C(C)(CC)[C-]1C[NH2+]O1 | 303 ± 3 |
| C=C(C)[C@](C)(CC)[C@@H]1[CH-]N[OH+]1 | 396 ± 3 |

| isomer | energy |
|---|---|
| BOCN1O[C@@H]2C[C@H](C)N[C@@H]21 | 0 |
| BOCN(O)C(N)/C=C/C=C | 32 ± 3 |
| BOCN1O[C@H](CC=C)[C@@H]1N | 45 ± 3 |

| isomer | energy |
|---|---|
| C/C=C(\O)C1=CCC1 | 0 |
| C=CC(O)=C1CCC1 | 4 ± 1 |
| OC1=CCC12CCC2 | 35 ± 1 |
| C/C=C(/O)[C@@]12C[C@@H]1C2 | 88 ± 1 |

| isomer | energy |
|---|---|
| CC1(N)CNOC1(C)C | 0 |
| C=C(C)C(C)(N)CNO | 57 ± 3 |
| C=C(C)C(C)(N)C[NH2+][O-] | 129 ± 3 |

| isomer | energy |
|---|---|
| CC(C)=C(C)C(=O)S | 0 |
| CC(C)=C(C)SC=O | 19 ± 2 |
| CC(C)=C(C)C=S=O | 89 ± 2 |
| CC(C)=C(C)C1OS1 | 159 ± 2 |
| CC(C)=C(C)/C=[O+]\[S-] | 235 ± 2 |

| isomer | energy |
|---|---|
| O=C(F)/C=C\C(Cl)Br | 0 |
| O=C(F)[C@H]1[C@H](Cl)[C@H]1Br | 34 ± 2 |
| F[C@@]1(Br)C=C[C@@H](Cl)O1 | 35 ± 2 |
| FC1=C[C@H](Br)[C@@H](Cl)O1 | 43 ± 2 |